Calculated reactions (gas phase, no zero-point energy; relative to the pair in contact; from a machine-learned potential, ±5 kJ/mol)

Reactions of [N-]=[N+]=NC(=O)Cc1ccc(Cl)cc1.[N-]=[N+]=[N-]
1. [N-]=[N+]=N.[N-]=[N+]=N/C([O-])=C\c1ccc(Cl)cc1; barrier 46 kJ/mol  (hydrogen transfer between molecules)
2. [N-]=N/N=C(\[O-])C[C@]12C=CC(Cl)=C[C@H]1N=[N+]=N2; barrier 170 kJ/mol  ([3+2] cycloaddition)